Calculated reactions, lowest barriers found (electronic energies, gas phase; relative to separate molecules; products apart, ions in contact)

O=C1C=C(C2CO2)C(=O)O1.S

| product | barrier (kcal/mol) | reaction energy (kcal/mol) | kind |
|---|---|---|---|
| O=C1O[C@](O)(S)C=C1[C@H]1CO1 | 36 ± 1 | -1 ± 1 | addition |
| O=C1C=C([C@H]2CO2)[C@@](O)(S)O1 | 39 ± 1 | -1 ± 1 | addition |
| O=C1C[C@](S)([C@H]2CO2)C(=O)O1 | 51 ± 1 | -16 ± 1 | addition |
| O=C1OC(=O)[C@H](S)[C@H]1[C@H]1CO1 | 53 ± 1 | -16 ± 1 | addition |
| O=C(O)/C=C(\C(=O)S)C1CO1 | 55 ± 1 | -2 ± 1 |  |
| O=C(S)/C=C(\C(=O)O)C1CO1 | 57 ± 2 | -2 ± 1 |  |

---

CC1CSC1=O

| product | barrier (kcal/mol) | reaction energy (kcal/mol) | kind |
|---|---|---|---|
| C=CC.O=C=S | 52 ± 1 | 3 ± 1 | retro-[2+2] cycloaddition |
| CC(=C=O)CS | 65 ± 1 | 20 ± 1 |  |
| CC1=C(O)SC1 | 87 ± 1 | 23 ± 1 |  |

---

Br.C[Si](C)(C)C1=CC(=O)OC1=O

| product | barrier (kcal/mol) | reaction energy (kcal/mol) | kind |
|---|---|---|---|
| C[Si](C)(C)C1=CC(O)(Br)OC1=O | 18 ± 1 | 0 ± 1 | addition |
| C[Si](C)(C)C1=CC(=O)OC1(O)Br | 26 ± 1 | 0 ± 1 | addition |
| C[Si](C)(C)/C(=C/C(=O)O)C(=O)Br | 28 ± 1 | -1 ± 1 |  |
| C[Si](C)(C)/C(=C/C(=O)Br)C(=O)O | 30 ± 1 | 0 ± 1 |  |
| C[Si](C)(C)C1(Br)CC(=O)OC1=O | 40 ± 1 | -14 ± 1 | addition |
| C[Si](C)(C)[C@H]1C(=O)OC(=O)[C@@H]1Br | 41 ± 1 | -14 ± 1 | addition |

---

CC(CC=O)(OCN)SN

| product | barrier (kcal/mol) | reaction energy (kcal/mol) | kind |
|---|---|---|---|
| C=N.CC(O)(CC=O)SN | 51 ± 1 | 15 ± 1 |  |
| CC(=O)CC=O.NCSN | 53 ± 1 | 7 ± 1 |  |
| C=C(CC=O)OCN.NS | 55 ± 1 | 23 ± 1 |  |
| C=[NH2+].CC(=O)CC=O.N[S-] | 70 ± 2 | 52 ± 2 |  |
| CC(/C=C/O)(OCN)SN | 74 ± 1 | 8 ± 1 | [1,3] hydrogen shift |

---

O=C1C=C(C2CCC2)C(=O)O1.O=[O+][O-]

| product | barrier (kcal/mol) | reaction energy (kcal/mol) | kind |
|---|---|---|---|
| O=C1OC(=O)[C@]2(C3CCC3)OOO[C@H]12 | 7 ± 1 | -46 ± 1 | [3+2] cycloaddition |

---

O=C1C=CC(=O)O1.c1ccoc1

| product | barrier (kcal/mol) | reaction energy (kcal/mol) | kind |
|---|---|---|---|
| O=C1OC(=O)[C@@H]2[C@H]1[C@H]1C=C[C@@H]2O1 | 15 ± 1 | -15 ± 1 | [4+2] cycloaddition |
| O=C1C=C(C2C=CCO2)C(=O)O1 | 49 ± 1 | -7 ± 1 | addition |
| O=C1C=CC(=O)[C@H]2C=CO[C@H]2O1 | 51 ± 1 | 9 ± 1 |  |
| O=C1C=C[C@H]2C=CO[C@H]2C(=O)O1 | 75 ± 1 | 4 ± 1 |  |
| O=C1OC(O)=CC1c1ccco1 | 85 ± 1 | -4 ± 1 | addition |